Loss of hydrogen fluoride, calculated (gas phase, electronic energies; products apart; closed-shell steps only)

(reaction energy; kJ/mol)
N#CCC(O)CF>>C=C(O)CC#N.F  36 ± 2
CCC1(F)NCC=C1O>>CCC1=NCC=C1O.F  24 ± 3
O=C(CB(O)O)OCC(F)F>>F.O=C(CB(O)O)O/C=C/F  106 ± 3
C[Si](C)(C)COC(=O)CC(F)(F)F>>C[Si](C)(C)COC(=O)C=C(F)F.F  123 ± 4
C/C=C(/C(C)=C=O)C(Cl)CF>>C=C(Cl)/C(=C\C)C(C)=C=O.F  41 ± 3
C=C(Cl)[C@H](C)[C@@H](O)F>>C=C(Cl)/C(C)=C/O.F  62 ± 2
CC1(C)NNC1(F)Cl>>CC1(C)NN=C1Cl.F  43 ± 2
C=C(OCC)[C@H](S)[C@H](C)F>>C=C(OCC)/C(S)=C\C.F  57 ± 3
C=C(C)C(F)C#CO>>C=C(C)C=C=C=O.F  -43 ± 2
COC(=O)CC(F)F>>COC(=O)/C=C/F.F  83 ± 2
CC(O)(F)P>>CC(=O)P.F  28 ± 2
C#CC(CN=O)N(O)F>>C#CC(CN=O)N=O.F  -76 ± 3
C=C=C1O[C@H](Br)OC[C@@]1(C)F>>C#CC1=C(C)COC(Br)O1.F  40 ± 3
C[Si](C)(C)CC(=O)OCCF>>C=COC(=O)C[Si](C)(C)C.F  51 ± 3
C=C=C(OC)C(C)(C)F>>C=C=C(OC)C(=C)C.F  55 ± 3